Calculated reactions, lowest barriers found (electronic energies, gas phase; products apart)

# C#C/N=C(\N=O)C(=O)C(C)N

| product | barrier (eV) | reaction energy (eV) | kind |
|---|---|---|---|
| CC(N)C(=O)C1=NOC=C=N1 | 0.77 ± 0.09 | -0.32 ± 0.09 | ring closure (ring of 6) |
| C#CN=C=NO.CC(N)=C=O | 2.23 ± 0.09 | 1.08 ± 0.09 |  |

# CC(=S)C#COC(C)CO

| product | barrier (eV) | reaction energy (eV) | kind |
|---|---|---|---|
| C=CCO.CC(=S)C=C=O | 1.36 ± 0.03 | -0.55 ± 0.03 |  |
| CC#CC(=S)OC(C)CO | 2.06 ± 0.03 | -0.68 ± 0.03 | [1,3] shift of a group |
| CC(=C=C=O)SC(C)CO | 2.17 ± 0.03 | -0.97 ± 0.03 | [1,5] shift of a group |
| CC(=S)/C=C1/OCC(C)O1 | 2.21 ± 0.03 | -1.83 ± 0.03 |  |
| C/C=C/O.CC(=S)C#CO | 2.47 ± 0.03 | 0.75 ± 0.03 |  |
| CC(=S)[C@H]1[C]O[C@H](C)CO1 | 2.86 ± 0.03 | 0.81 ± 0.03 |  |

# CSC(C)=C=NO

| product | barrier (eV) | reaction energy (eV) | kind |
|---|---|---|---|
| CSC(C)(O)C#N | 1.07 ± 0.09 | -2.40 ± 0.02 | [1,3] shift of a group |
| CS/C(C)=C\N=O | 2.27 ± 0.02 | -0.16 ± 0.02 | [1,3] hydrogen shift |
| C=S.CC#CNO | 2.31 ± 0.02 | 1.94 ± 0.02 |  |

# C=CC(=O)N(S)CPC

| product | barrier (eV) | reaction energy (eV) | kind |
|---|---|---|---|
| CC1C(=O)N(S)CP1C | 2.09 ± 0.03 | -1.10 ± 0.03 |  |
| C/C=C(/[O-])[N+](=S)CPC | 2.14 ± 0.09 | 1.44 ± 0.09 | [1,5] hydrogen shift |
| C/C=C1/OP(C)CN1S | 2.49 ± 0.09 | -0.30 ± 0.03 |  |
| C/C=C(O)\[N+]([S-])=C\PC | 2.57 ± 0.03 | 0.69 ± 0.03 |  |
| C=C=C(O)N(S)CPC | 3.14 ± 0.03 | 1.74 ± 0.03 | [1,3] hydrogen shift |
| C=CC1OP(C)CN1S | 3.53 ± 0.03 | -0.10 ± 0.03 |  |